Lowest calculated barriers found (electronic energies, gas phase; reactants and products apart)

CC(=O)O.OCCN=C=S

| product | barrier (kcal/mol) | reaction energy (kcal/mol) |
|---|---|---|
| CC(=O)OCCN=C=S.O | 42 ± 1 | -2 ± 1 |
| C=C(O)O/C(S)=N\CCO | 52 ± 1 | +31 ± 1 |
| CC(O)(O)C(=S)/N=C\CO | 61 ± 1 | +15 ± 1 |
| O=C(O)C/C(S)=N\CCO | 65 ± 1 | -1 ± 1 |
| O=C(O)CS/C=N/CCO | 81 ± 2 | +3 ± 1 |

OCN=C=S.P

| product | barrier (kcal/mol) | reaction energy (kcal/mol) |
|---|---|---|
| OCNC(P)=S | 53 ± 1 | -19 ± 1 |
| OCN(P)C=S | 56 ± 1 | -19 ± 1 |

C=CC(O)N(C)[SiH2]C

| product | barrier (kcal/mol) | reaction energy (kcal/mol) |
|---|---|---|
| C=CC=O.CN[SiH2]C | 41 ± 1 | +10 ± 1 |
| C=C=CN(C)[SiH2]C.O | 58 ± 1 | +23 ± 1 |
| C/C=C\O.C/N=[SiH]/C | 61 ± 1 | +36 ± 1 |
| C=C.C[SiH2]N(C)C=O | 72 ± 1 | -3 ± 1 |